Calculated reaction path (gas phase, no zero-point energy; ±2 kJ/mol)

N#CCC(=O)Cl.[Br-] → N#CCC(=O)Br.[Cl-] (substitution at carbon)

9
reactant, positions in Å
C -0.090 -0.326 0.284
C -0.675 0.962 -0.214
O -1.827 1.237 -0.257
Cl 0.548 2.097 -0.838
C 1.032 -0.142 1.193
N 1.902 -0.014 1.945
H -0.881 -0.887 0.774
H 0.224 -0.916 -0.618
Br 0.384 -2.193 -2.457

9
transition state, 44 kJ/mol above the reactant
C 0.347 -0.504 0.293
C -0.703 0.055 -0.650
O -1.676 0.665 -0.371
Cl 0.983 1.679 -1.546
C 0.494 0.302 1.503
N 0.615 0.857 2.511
H 0.009 -1.502 0.580
H 1.291 -0.566 -0.235
Br -0.746 -1.167 -2.276

9
product, +25 kJ/mol relative to the reactant
C 0.255 -0.275 0.224
C -1.028 -0.104 -0.514
O -1.915 0.648 -0.311
Cl 2.483 0.978 -1.596
C 0.189 0.283 1.566
N 0.138 0.698 2.645
H 0.540 -1.323 0.253
H 1.062 0.244 -0.398
Br -1.112 -1.330 -2.060

Changing bonds at start, saddle and product (Å; atoms numbered as listed): C2-Cl4 1.78, 2.51, 3.83; C2-Br9 4.01, 2.04, 1.97


O=C(Cl)CC(F)F.[OH-] → O.O=C(Cl)C[C-](F)F (hydrogen transfer between molecules)

12
reactant, positions in Å
C -0.160 0.456 0.162
C 0.057 1.750 -0.552
O -0.636 2.280 -1.351
Cl 1.613 2.576 -0.076
C 0.439 -0.731 -0.564
F 1.807 -0.630 -0.619
F 0.026 -0.737 -1.871
H 0.261 0.468 1.161
H -1.223 0.243 0.250
H 0.116 -1.635 -0.040
O -1.109 -1.815 1.392
H -1.530 -2.455 1.971

12
transition state, 26 kJ/mol above the reactant
C -0.270 0.721 0.238
C 0.074 1.871 -0.647
O -0.513 2.291 -1.584
Cl 1.665 2.663 -0.194
C 0.197 -0.641 -0.305
F 1.582 -0.557 -0.489
F -0.293 -0.734 -1.612
H 0.163 0.848 1.224
H -1.355 0.668 0.305
H -0.243 -1.658 0.549
O -0.702 -2.413 1.379
H -0.647 -3.291 0.998

12
product, +17 kJ/mol relative to the reactant
C -0.246 0.824 0.242
C 0.117 1.934 -0.684
O -0.422 2.302 -1.670
Cl 1.707 2.759 -0.210
C 0.176 -0.582 -0.268
F 1.569 -0.485 -0.510
F -0.342 -0.655 -1.584
H 0.208 0.973 1.216
H -1.333 0.807 0.321
H -0.392 -1.941 0.801
O -0.748 -2.698 1.384
H -0.634 -3.467 0.825

Changing bonds at start, saddle and product (Å; atoms numbered as listed): C5-H10 1.09, 1.40, 1.82; H10-O11 1.89, 1.21, 1.02